Calculated reactions and barriers (electronic energies, gas phase; products apart; closed-shell steps only; ±0.02 eV)

reactant: C/[N:1]=C(\Br)[CH2:2][N:3](C)[CH3:4]
product: C[N:3]=[CH2:4].C[NH:1]C(Br)=[CH2:2]
bonds: broken C2–N3, C4–H5; formed N1–H5
barrier: 2.58 eV
reaction energy: +1.00 eV

reactant: C[N:2](C)C/C(Br)=N/[CH3:1]
product: C[NH+:2](C)C[C-](Br)N=[CH2:1]
bonds: broken C1–H3; formed N2–H3
barrier: 2.87 eV
reaction energy: +1.96 eV

reactant: CN(C)[CH2:2]/C(Br)=[N:1]/C
product: CN(C)/[CH:2]=C(\Br)[NH:1]C
bonds: broken C2–H3; formed N1–H3
barrier: 2.93 eV
reaction energy: +0.51 eV